Loss of fluoromethane, calculated barrier and reaction energy (electronic energies, gas phase; products apart; closed-shell steps only; from a machine-learned potential)

(barrier, reaction energy; kcal/mol)
CCC(=O)C(C)(N)CF | CCC(=O)C(C)=N.CF | 72.8 ± 2.1 | 19.7 ± 0.6
COC(F)CCS | CF.O=CCCS | 82.7 ± 0.5 | 14.8 ± 0.5
CN1SCO[C@@]1(F)[C@@H](Cl)Br | CF.ClC(Br)C1=NSCO1 | 83.1 ± 0.8 | 11.2 ± 0.7
CN1CCNC1F | C1=NCCN1.CF | 85.0 ± 0.5 | 17.0 ± 0.5
CC(C)(CF)C1CCO1 | C=C(C)C1CCO1.CF | 94.0 ± 2.1 | 27.3 ± 0.6
C/C=C/CF | C#CC.CF | 107.5 ± 0.3 | 36.9 ± 0.3
C=C(C)CF | C=C=C.CF | 118.3 ± 0.4 | 39.0 ± 0.4
C=C(C)C(F)F | C=C=CF.CF | 128.1 ± 0.4 | 52.9 ± 0.4
C=C(C)C(F)(F)F | C=C=C(F)F.CF | 136.2 ± 0.5 | 65.0 ± 0.5